Calculated reactions (electronic energies, gas phase; relative to separate molecules; closed-shell steps only; from a machine-learned potential)

Reactions of [NH+]#C/C([O-])=N/C(F)=C=S
- N=C=C1N=C(F)C(=S)O1: Ea = 2 ± 3 kJ/mol  (ring closure (ring of 5))
- N=C1C(=O)N1C(F)=C=S: Ea = 56 ± 3 kJ/mol  (ring closure (ring of 3))

* * *

Reactions of CNC.O=CCl
- CN(C)C(O)Cl: Ea = 90 ± 2 kJ/mol  (addition)
- CN(C)C(=O)Cl.[H][H]: Ea = 267 ± 2 kJ/mol

* * *

Reactions of CC(C)C=O.CP(C)C
- C=P(C)(C)OCC(C)C: Ea = 233 ± 3 kJ/mol  (addition)

* * *

Reactions of Br.N#Cc1ccc(C=O)cc1
- N#Cc1ccc(C(O)Br)cc1: Ea = 69 ± 3 kJ/mol  (addition)
- N#CC1=CCC(Br)(C=O)C=C1: Ea = 195 ± 4 kJ/mol  (addition)
- N#C[C@@]1(Br)C=C[C@@H](C=O)C=C1: Ea = 199 ± 3 kJ/mol  (addition)
- N#CC1(Br)C=CC(C=O)=CC1: Ea = 210 ± 4 kJ/mol  (addition)
- N#CC1=C[C@H](Br)[C@@H](C=O)C=C1: Ea = 210 ± 4 kJ/mol  (addition)
- N#C[C@H]1C=CC(C=O)=C[C@@H]1Br: Ea = 221 ± 4 kJ/mol  (addition)